Computed reactions and their energies (gas phase, no zero-point energy; ±0.5 kcal/mol)

Reactant: CO[C@]1(C)[C@H]2ON21
Product: CO/C(C)=N\C=O
Reaction energy: -84.8 kcal/mol

Reactant: CO[C@]1(C)[C@H]2ON21
Product: CO/C(C)=C\N=O
Reaction energy: -29.2 kcal/mol

Reactant: CO[C@]1(C)[C@H]2ON21
Product: C=C(OC)C1NO1
Reaction energy: -19.5 kcal/mol